Computed reactions, easiest found (gas phase, electronic energies; products apart; ±0.5 kcal/mol)

Start: NC1=CCCB1

| product | reaction energy (kcal/mol) | barrier (kcal/mol) |
|---|---|---|
| [NH2+]=C1[BH2-]CC=C1 | 11 | 53 |
| B=CC/C=C/N | 51 | 55 |
| [NH2+]=C1[BH-]=CCC1 | 10 | 60 |
| [NH2+]=C1[BH2-]C=CC1 | 19 | 60 |
| C=B/C(N)=C\C | 33 | 76 |
| N=C1BCCC1 | 9 | 77 |
| N=C1BCC=C1.[H][H] | 40 | 101 |